Calculated reaction path (gas phase, no zero-point energy; machine-learned potential, ±2 kJ/mol)

CN1O[C@@H]2OC[C@@H]21 → C/N=C/COC=O

14
reactant, positions in Å
C -1.38 0.79 1.26
N -0.30 -0.12 0.91
O -0.93 -1.19 0.08
C -0.20 -0.78 -1.07
O 1.04 -1.45 -1.24
C 1.74 -0.43 -0.47
C 0.45 0.35 -0.28
H -0.94 1.63 1.80
H -1.93 1.15 0.38
H -2.07 0.27 1.92
H -0.81 -0.81 -1.97
H 2.50 0.06 -1.08
H 2.17 -0.83 0.45
H 0.40 1.41 -0.48

14
transition state, 140 kJ/mol above the reactant
C -1.30 0.86 1.35
N -0.12 0.07 1.14
O -1.17 -1.47 -0.35
C -0.24 -0.81 -1.09
O 1.00 -1.46 -1.30
C 1.70 -0.51 -0.46
C 0.42 0.27 -0.19
H -0.98 1.88 1.60
H -1.95 0.92 0.47
H -1.86 0.47 2.20
H -0.73 -0.54 -2.04
H 2.46 0.02 -1.03
H 2.13 -0.98 0.42
H 0.38 1.31 -0.53

14
product, -273 kJ/mol relative to the reactant
C -0.21 1.93 1.94
N 0.53 0.84 1.32
O -1.28 -2.78 -2.46
C -0.49 -1.97 -2.07
O -0.19 -1.83 -0.77
C 0.73 -0.79 -0.43
C 0.01 0.30 0.30
H 0.40 2.83 1.91
H -1.17 2.13 1.44
H -0.39 1.69 2.98
H 0.06 -1.28 -2.73
H 1.20 -0.39 -1.34
H 1.51 -1.21 0.21
H -0.95 0.61 -0.12

Bond lengths, start to saddle to product (Å; atoms in order): N2–O3 1.49, 2.39, 5.54; C4–C7 1.53, 1.54, 3.33


CC(C)(C)/[NH+]=C\CF → C.CC(C)=[NH+]/C=C/F (loss of methane)

21
reactant, positions in Å
C -0.35 -0.57 1.74
N 0.55 -0.15 0.94
C -1.79 -0.84 1.43
F -2.43 -0.92 2.63
H -0.05 -0.76 2.76
H 1.48 -0.03 1.35
H -1.88 -1.79 0.91
H -2.24 -0.05 0.83
C -0.12 1.62 -0.59
C 0.49 0.23 -0.52
C 1.95 0.25 -0.97
C -0.29 -0.80 -1.31
H 0.45 2.34 -0.01
H -0.12 1.94 -1.63
H -1.16 1.63 -0.25
H 2.53 0.98 -0.41
H 2.41 -0.73 -0.88
H 1.98 0.54 -2.02
H -0.19 -0.57 -2.36
H 0.09 -1.81 -1.14
H -1.36 -0.78 -1.09

21
transition state, 301 kJ/mol above the reactant
C -0.21 -0.65 1.84
N 0.77 -0.49 0.94
C -1.52 -0.62 1.44
F -2.43 -0.41 2.39
H 0.06 -0.56 2.88
H 1.68 -0.25 1.31
H -1.92 -1.16 0.59
H -1.15 0.51 0.52
C -0.63 1.42 -0.31
C 0.55 -0.15 -0.39
C 1.80 0.41 -1.01
C -0.20 -1.12 -1.28
H -0.07 2.13 0.30
H -0.37 1.51 -1.36
H -1.70 1.71 -0.31
H 2.25 1.18 -0.39
H 2.52 -0.41 -1.15
H 1.60 0.82 -1.99
H 0.00 -0.86 -2.32
H 0.18 -2.13 -1.11
H -1.27 -1.13 -1.16

21
product, 47 kJ/mol relative to the reactant
C -0.11 -1.06 1.80
N 0.75 -0.34 0.92
C -1.42 -1.10 1.59
F -2.20 -1.76 2.41
H 0.37 -1.50 2.67
H 1.29 0.40 1.34
H -1.93 -0.63 0.76
H -1.68 1.94 0.60
C -1.24 2.24 -0.35
C 0.92 -0.52 -0.35
C 1.85 0.38 -1.08
C 0.23 -1.59 -1.10
H -0.20 2.54 -0.19
H -1.29 1.43 -1.07
H -1.78 3.09 -0.74
H 2.26 1.17 -0.45
H 2.67 -0.22 -1.48
H 1.33 0.82 -1.93
H 0.89 -1.97 -1.87
H -0.12 -2.40 -0.46
H -0.64 -1.16 -1.61

Bond lengths, start to saddle to product (Å; atoms in order): C3–H8 1.09, 1.51, 3.22; C9–C10 1.52, 1.97, 3.51; H8–C9 3.05, 1.33, 1.09